Computed reactions and their energies (gas phase, no zero-point energy; products apart; ±0.5 kcal/mol)

# CC(C)SC(O)S

| product | reaction energy (kcal/mol) |
|---|---|
| CC(C)S.OC=S | 8.5 |
| CC(C)SC=O.S | 2.5 |
| CC(C)SC=S.O | 5.8 |
| CC(C)S.O=CS | 7.5 |
| C=CC.OC(S)S | 25.5 |
| CC(C)SC(=O)S.[H][H] | 10.0 |